Easiest reactions found, calculated (electronic energies, gas phase; products apart; closed-shell steps only; ±0.6 kcal/mol)

CCC/C(F)=C(/C)O

| product | barrier (kcal/mol) | reaction energy (kcal/mol) | kind |
|---|---|---|---|
| CCCC(F)C(C)=O | 59.8 | -12.4 | [1,3] hydrogen shift |
| C=C(F)C(C)=O.CC | 67.5 | 10.4 | loss of ethane |
| C.CCCC(F)=C=O | 93.4 | 27.9 | loss of methane |